Easiest reactions found, calculated (gas phase, no zero-point energy; products apart; from a machine-learned potential)

reaction, barrier, reaction energy (kcal/mol)
C1=CN(C2CN2)CC1 -> [CH2-]/[NH+]=C/N1C=CCC1 | 41 ± 1 | +23 ± 1
C1=CN(C2CN2)CC1 -> N=CCN1C=CCC1 | 52 ± 1 | -13 ± 1
C1=CN(C2CN2)CC1 -> C1=CNCC1.C1=NC1 | 59 ± 1 | +31 ± 1
C1=CN(C2CN2)CC1 -> CC(=N)N1C=CCC1 | 63 ± 2 | -31 ± 1
C1=CN(C2CN2)CC1 -> C(=N\C1CN1)/C1CC1 | 68 ± 2 | +12 ± 1
C1=CN(C2CN2)CC1 -> C=CNC1C=NCC1 | 68 ± 1 | -17 ± 1
C1=CN(C2CN2)CC1 -> N=CCC1C=NCC1 | 73 ± 1 | -25 ± 1
C1=CN(C2CN2)CC1 -> C1=C\NC/C=N\CC/1 | 81 ± 1 | -9 ± 1
C1=CN(C2CN2)CC1 -> C1=CN1.C1=NCCC1 | 86 ± 1 | +58 ± 1